Calculated reaction path (gas phase, no zero-point energy; ±0.6 kcal/mol)

C[C@H](OCCO)[C@@H](Cl)CF → CC(/C=C\F)OCCO.Cl (loss of hydrogen chloride)

Reactant (Å):
C 1.3 -0.4 -1.1
C 0.4 -0.1 0.1
O -0.2 1.2 -0.1
C -1.6 1.3 -0.1
C -2.2 1.0 -1.5
O -2.0 -0.4 -1.9
C 1.2 -0.0 1.4
Cl 0.0 0.3 2.8
C 1.9 -1.3 1.7
F 1.2 -2.4 1.6
H 2.1 0.2 -1.1
H 0.7 -0.4 -2.0
H 1.6 -1.5 -1.0
H -0.4 -0.8 0.2
H -1.8 2.3 0.1
H -2.0 0.6 0.6
H -3.2 1.3 -1.5
H -1.7 1.6 -2.2
H -2.6 -0.9 -1.4
H 1.8 0.8 1.4
H 2.8 -1.4 1.0
H 2.3 -1.2 2.7

Transition state (Å), 60 kcal/mol above it:
C 1.2 -0.5 -1.4
C 0.5 -0.1 -0.1
O -0.0 1.2 -0.3
C -1.4 1.3 0.0
C -2.3 1.0 -1.2
O -2.2 -0.4 -1.6
C 1.5 -0.1 0.9
Cl -0.1 0.1 3.0
C 2.0 -1.3 1.5
F 1.6 -2.4 1.0
H 2.0 0.3 -1.7
H 0.5 -0.5 -2.2
H 1.7 -1.4 -1.4
H -0.3 -0.8 0.1
H -1.6 2.3 0.3
H -1.7 0.7 0.9
H -3.3 1.2 -0.9
H -2.0 1.6 -2.0
H -2.7 -0.9 -1.0
H 1.9 0.8 1.3
H 3.0 -1.3 1.9
H 1.2 -1.0 2.5

Product (Å), at 10 kcal/mol:
C 1.6 0.5 -1.6
C 0.7 -0.1 -0.5
O -0.3 0.8 -0.2
C -1.4 0.4 0.6
C -2.5 -0.0 -0.3
O -2.2 -1.1 -1.1
C 1.5 -0.5 0.7
Cl 0.9 3.3 1.1
C 1.5 -1.7 1.4
F 0.7 -2.7 0.9
H 2.1 1.4 -1.2
H 1.0 0.8 -2.4
H 2.4 -0.2 -1.9
H 0.2 -1.0 -0.9
H -1.7 1.2 1.2
H -1.1 -0.5 1.2
H -3.4 -0.2 0.3
H -2.8 0.8 -1.0
H -2.2 -1.9 -0.6
H 2.2 0.3 1.2
H 2.0 -1.9 2.2
H 0.4 2.3 0.5

Bond lengths, start to saddle to product (Å; atoms in order): C7–Cl8 1.79, 2.66, 3.89; C9–H22 1.09, 1.23, 4.16; Cl8–H22 2.79, 1.84, 1.31


C=C1CCCC1(C)SC → C=S.CC1=C(C)CCC1

Reactant (Å):
C -2.0 0.1 0.4
C -0.9 -0.4 0.1
C -0.6 -1.9 0.4
C 0.8 -2.2 -0.3
C 1.0 -1.0 -1.2
C 0.3 0.2 -0.5
C 0.1 1.4 -1.3
S 1.5 0.6 0.9
C 0.6 1.9 1.8
H -2.2 1.2 0.1
H -2.9 -0.4 0.8
H -1.4 -2.5 -0.0
H -0.5 -2.1 1.4
H 0.8 -3.1 -0.9
H 1.6 -2.3 0.4
H 2.0 -0.8 -1.4
H 0.5 -1.1 -2.2
H -0.6 1.1 -2.1
H 1.0 1.8 -1.8
H -0.4 2.2 -0.8
H 1.2 2.0 2.7
H -0.4 1.5 2.0
H 0.6 2.8 1.3

Transition state (Å), 39 kcal/mol above it:
C -1.6 0.5 0.8
C -0.8 -0.3 0.1
C -0.6 -1.8 0.4
C 0.8 -2.1 -0.3
C 1.0 -1.0 -1.3
C 0.2 0.1 -0.8
C 0.1 1.4 -1.6
S 1.6 0.8 0.9
C 0.6 1.6 1.9
H -2.0 1.4 0.3
H -2.3 0.1 1.5
H -1.4 -2.4 -0.0
H -0.5 -2.0 1.4
H 0.8 -3.1 -0.8
H 1.6 -2.1 0.4
H 2.0 -0.8 -1.5
H 0.6 -1.3 -2.3
H -0.6 1.2 -2.5
H 1.0 1.7 -2.0
H -0.4 2.2 -1.0
H 0.5 1.3 3.0
H -0.7 1.1 1.5
H 0.4 2.7 1.8

Product (Å), at 21 kcal/mol:
C -1.7 0.5 0.8
C -0.8 -0.3 0.0
C -0.5 -1.7 0.4
C 0.8 -2.1 -0.4
C 0.8 -1.1 -1.6
C -0.1 0.0 -1.1
C -0.1 1.3 -1.8
S 1.9 0.9 1.4
C 1.3 1.8 2.5
H -1.9 1.5 0.3
H -2.7 -0.0 0.9
H -1.3 -2.4 0.2
H -0.3 -1.8 1.5
H 0.7 -3.1 -0.7
H 1.7 -2.0 0.2
H 1.8 -0.8 -1.8
H 0.3 -1.5 -2.5
H -0.4 1.1 -2.9
H 0.8 1.8 -1.9
H -0.8 2.0 -1.4
H 0.9 1.4 3.5
H -1.4 0.7 1.8
H 1.1 2.9 2.4

Bond lengths, start to saddle to product (Å; atoms in order): C6–S8 1.84, 2.27, 3.31; C9–H22 1.09, 1.48, 2.94; C1–H22 2.71, 1.29, 1.09


C=C[N+](=O)[O-].[Br-] → C=CBr.O=N[O-] (substitution at carbon)

Reactant (Å):
C 0.1 0.9 0.5
C -0.1 -0.2 -0.1
N 0.8 -1.3 -0.0
O 0.6 -2.3 -0.6
O 1.9 -1.2 0.6
H 1.0 1.1 1.1
H -0.6 1.7 0.4
H -1.0 -0.4 -0.7
Br -2.9 1.8 -1.0

Transition state (Å), 46 kcal/mol above it:
C -0.3 0.8 0.8
C -0.6 -0.1 -0.0
N 1.4 -0.5 -0.6
O 1.5 -1.4 -1.5
O 2.4 0.0 -0.1
H 0.8 1.0 1.0
H -1.0 1.4 1.4
H -0.8 -0.9 -0.8
Br -3.0 -0.1 0.1

Product (Å), at 23 kcal/mol:
C -0.3 1.1 1.1
C -1.0 0.2 0.3
N 1.3 -1.2 -1.2
O 2.0 -1.9 -2.0
O 2.0 -0.4 -0.5
H 0.7 1.0 0.9
H -0.8 1.7 1.8
H -0.6 -0.5 -0.4
Br -2.9 0.2 0.4

Changing bonds at start, saddle and product (Å; atoms numbered as listed): C2–N3 1.46, 2.14, 3.17; C2–Br9 3.58, 2.41, 1.91